Easiest reactions found, calculated (gas phase, electronic energies; products apart; closed-shell steps only; from a machine-learned potential)

From N[C@@H]1C(=O)CO[C@H]1O
→ NC(C=O)C(=O)CO: ΔE 4.2 ± 0.6 kcal/mol   barrier 45.3 ± 0.6 kcal/mol
→ N/C=C(/O)COC=O: ΔE 3.3 ± 0.6 kcal/mol   barrier 48.6 ± 0.6 kcal/mol
→ N/C(=C\O)C(=O)CO: ΔE 0.8 ± 0.6 kcal/mol   barrier 68.2 ± 0.6 kcal/mol
→ N[C@H]1[C@H]2OC[C@]1(O)O2: ΔE 24.4 ± 0.6 kcal/mol   barrier 75.9 ± 0.6 kcal/mol
→ N[C@@H]1C(O)=CO[C@H]1O: ΔE 11.3 ± 0.6 kcal/mol   barrier 81.0 ± 0.6 kcal/mol  ([1,3] hydrogen shift)
→ NCC(=O)COC=O: ΔE -4.4 ± 0.6 kcal/mol   barrier 82.8 ± 0.6 kcal/mol

From CO/C(C)=N\CC(C)=O
→ CO[C@@]1(C)N=C[C@H](C)O1: ΔE -2.6 ± 0.6 kcal/mol   barrier 56.7 ± 0.6 kcal/mol
→ CO[C@@]1(C)N=C[C@@H](C)O1: ΔE -2.6 ± 0.6 kcal/mol   barrier 58.5 ± 0.6 kcal/mol
→ CO/C(C)=N\C=C(/C)O: ΔE 6.8 ± 0.6 kcal/mol   barrier 64.2 ± 0.6 kcal/mol  ([1,3] hydrogen shift)
→ C.CC(=O)/C=N/C(C)=O: ΔE -1.3 ± 0.6 kcal/mol   barrier 68.0 ± 0.7 kcal/mol  (loss of methane)
→ C=C(O)C/N=C(/C)OC: ΔE 9.8 ± 0.6 kcal/mol   barrier 69.4 ± 0.7 kcal/mol  ([1,3] hydrogen shift)
→ C=C=NCC(C)=O.CO: ΔE 35.1 ± 0.6 kcal/mol   barrier 75.2 ± 0.6 kcal/mol  (loss of methanol)
→ C/C=N/CC(C)=O.C=O: ΔE 20.1 ± 0.6 kcal/mol   barrier 83.8 ± 0.6 kcal/mol  (loss of formaldehyde)

From CO/C(C[SiH3])=N/CCCl
→ CN(CCCl)C(=O)C[SiH3]: ΔE -16.9 ± 0.6 kcal/mol   barrier 55.5 ± 0.6 kcal/mol  ([1,3] shift of a group)
→ C=C/N=C(\C[SiH3])OC.Cl: ΔE 15.6 ± 0.6 kcal/mol   barrier 60.1 ± 0.6 kcal/mol  (loss of hydrogen chloride)
→ C=C(/N=C/CCl)OC.[SiH4]: ΔE 38.3 ± 0.6 kcal/mol   barrier 65.0 ± 0.7 kcal/mol
→ CC/N=C(\C[SiH2]Cl)OC: ΔE -37.8 ± 0.6 kcal/mol   barrier 74.2 ± 0.6 kcal/mol
→ COC1C[SiH2]N1CCCl: ΔE -5.2 ± 0.6 kcal/mol   barrier 75.5 ± 0.7 kcal/mol
→ C=N/C(=C\[SiH3])OC.CCl: ΔE 31.4 ± 0.6 kcal/mol   barrier 82.3 ± 0.6 kcal/mol  (loss of chloromethane)

From CC(C)(C)C(N)(F)CCl
→ CC(C)(C)C(=N)CCl.F: ΔE 15.4 ± 0.6 kcal/mol   barrier 41.9 ± 0.6 kcal/mol  (loss of hydrogen fluoride)
→ CC(C)(C)/C(N)=C\Cl.F: ΔE 22.8 ± 0.6 kcal/mol   barrier 45.8 ± 0.6 kcal/mol  (loss of hydrogen fluoride)
→ CC(C)(C)CC(=N)F.Cl: ΔE 10.2 ± 0.6 kcal/mol   barrier 65.8 ± 0.7 kcal/mol  (loss of hydrogen chloride)
→ CC(C)(C)C([NH3+])(F)[CH-]Cl: ΔE 71.6 ± 0.6 kcal/mol   barrier 75.8 ± 0.6 kcal/mol  ([1,3] hydrogen shift)
→ CC(C)(C)[C@@H](N)[C@H](F)Cl: ΔE 11.2 ± 0.6 kcal/mol   barrier 80.4 ± 0.6 kcal/mol
→ CC(C)(C)C(=N)F.CCl: ΔE 16.3 ± 0.6 kcal/mol   barrier 93.1 ± 0.7 kcal/mol  (loss of chloromethane)
→ CC(C)C.N=C(F)CCl: ΔE 21.1 ± 0.6 kcal/mol   barrier 104.8 ± 0.7 kcal/mol

From CCN(S)C(C)NC
→ C=CNC.CCNS: ΔE 19.0 ± 0.6 kcal/mol   barrier 59.3 ± 0.6 kcal/mol
→ C/C=N/C(C)NC.S: ΔE 1.9 ± 0.6 kcal/mol   barrier 64.3 ± 2.1 kcal/mol  (loss of hydrogen sulfide)
→ C=C.CNC(C)NS: ΔE 22.1 ± 0.6 kcal/mol   barrier 74.6 ± 0.6 kcal/mol  (loss of ethylene)
→ CC[NH+](C)C(C)[N-]S: ΔE 41.0 ± 0.6 kcal/mol   barrier 77.0 ± 0.6 kcal/mol  ([1,3] shift of a group)

From CO/C(CP(C)C)=N\CCF
→ CO/C(=C/P(C)C)NCCF: ΔE 2.8 ± 0.8 kcal/mol   barrier 59.4 ± 0.8 kcal/mol  ([1,3] hydrogen shift)
→ C.CP(C)CC(=O)/N=C/CF: ΔE -0.8 ± 0.8 kcal/mol   barrier 67.7 ± 0.8 kcal/mol  (loss of methane)
→ C.CP(C)CC(=O)/N=C\CF: ΔE -0.3 ± 0.8 kcal/mol   barrier 68.8 ± 0.8 kcal/mol  (loss of methane)
→ CO.CP(C)C=C=NCCF: ΔE 30.3 ± 0.8 kcal/mol   barrier 72.3 ± 0.8 kcal/mol  (loss of methanol)
→ C=CF.COC(=N)CP(C)C: ΔE 13.0 ± 0.8 kcal/mol   barrier 75.4 ± 0.8 kcal/mol
→ CCP(C)C/C(O)=N/CCF: ΔE -11.5 ± 0.8 kcal/mol   barrier 99.9 ± 2.2 kcal/mol